[R]C1=CC(=O)NC1=O with formonitrile oxide (addition): calculated barriers for 7 substituents R (gas phase, no zero-point energy; relative to separate molecules; lowest routes found; ±1 kcal/mol)

R = 4-(trifluoromethyl)phenyl: C#[N+][O-].O=C1C=C(c2ccc(C(F)(F)F)cc2)C(=O)N1 → O=C1C=C(c2ccc(C(F)(F)F)cc2)C(O/C=N\O)=N1

barrier relative to R = H, reaction energy (kcal/mol)
R = H, 0.0, 3.0
R = phenoxy, 0.2, -2.9
R = 4-aminophenyl, 0.4, -3.0
R = aminomethyl, 0.4, -3.0
R = fluoro, 0.5, -2.5
R = cyclobutyl, 0.8, -3.4
R = 4-(trifluoromethyl)phenyl, 0.8, -2.9
(R = H: 17.7 kcal/mol)